Calculated relative energies of isomers, kJ/mol (gas phase, electronic energies; best shapes found)

| isomer | energy |
|---|---|
| C=CCCOP(=O)([O-])O | 0 |
| O=P([O-])(O)OCC1CC1 | 27 ± 3 |
| [O-]P1(O)(O)OCC2CC21 | 179 ± 3 |
| [CH2-]C1COP(=O)(O)OC1 | 233 ± 3 |
| [CH2-]CC1COP(=O)(O)O1 | 259 ± 3 |

| isomer | energy |
|---|---|
| CN/C=C1/CNC(C)(N)C1 | 0 |
| CN/C=C(\C)CNC(C)=N | 1 ± 3 |
| C=C(CNC)CNC(C)=N | 24 ± 3 |

| isomer | energy |
|---|---|
| C=C(CC)C(=N)N | 0 |
| CCC(=C=N)CN | 92 ± 2 |
| CCC1=C(N)NC1 | 101 ± 2 |
| CC[C@]12CN1[C@@H]2N | 159 ± 2 |
| CCC1=C([NH-])[NH2+]C1 | 224 ± 2 |
| CCC1[CH-][NH+]=C1N | 257 ± 2 |

| isomer | energy |
|---|---|
| O/N=C(/Cc1ccncc1)C(F)F | 0 |
| O=NC(Cc1ccncc1)C(F)F | 65 ± 4 |
| O=N[C@H]1CC2=CCN=C[C@@H]2C1(F)F | 127 ± 4 |
| O=[NH+]C(C=C1C=C[N-]C=C1)C(F)F | 160 ± 9 |
| FC(F)[C@H]1CC2=C[C@H]3N=C[C@@H]2N1O3 | 202 ± 4 |
| [O-]/N=C(/CC1=CC=[N+]=CC1)C(F)F | 262 ± 9 |